Calculated reaction energies (gas phase, electronic energies; products apart; from a machine-learned potential, ±0.4 kcal/mol)

reaction, reaction energy (kcal/mol)
OCN1NC1O >> O/C=[NH+]/[N-]CO  +14.1
OCN1NC1O >> NN(C=O)CO  -29.2
OCN1NC1O >> NC(O)/N=C/O  -45.2
OCN1NC1O >> O.OCN1C=N1  +31.5